Computed reactions, easiest found (electronic energies, gas phase; relative to separate molecules; from a machine-learned potential, ±0.9 kcal/mol)

reactant: CO/N=C\CBr.N=C1N=CCP1
product: CON(/C=C/Br)C1CPC(=N)N1
barrier: 34.6 kcal/mol
reaction energy: -11.5 kcal/mol

reactant: CO/N=C\CBr.N=C1N=CCP1
product: CON1[C@@H]2CPC(=N2)N[C@H]1CBr
barrier: 41.8 kcal/mol
reaction energy: 31.8 kcal/mol